Calculated reactions (gas phase, electronic energies; reactants and products apart; closed-shell steps only; machine-learned potential)

C1CC([N:4]=[O:3])S1.O=NC[C:1]#C[PH2:2] → O=NC[C:1](=C=[PH:2])[N:4](C1CCS1)[OH:3] (addition): broken P2–H5; formed C1–N4, H5–O3; activation energy 104 ± 4 kJ/mol, ΔE = -117 ± 4 kJ/mol

---

C[C@@H]([C@@H](ON)N(O)[CH3:3])[CH:1]=[C:2]=S → C[C@H]1[C@@H](ON)N(O)[CH2:3][C@@H:1]1[CH:2]=S (rearrangement): broken C3–H4; formed C1–C3, C2–H4; activation energy 182 ± 3 kJ/mol, ΔE = -82 ± 3 kJ/mol

C[C@H](C=C=S)[C@@H](ON)[N:1]([CH3:2])[OH:3] → C[C@H](C=C=S)[C@@H](ON)[N:1]=[CH2:2].[OH2:3] (loss of water): broken N1–O3, C2–H4; formed O3–H4; activation energy 245 ± 3 kJ/mol, ΔE = -95 ± 3 kJ/mol

CN(O)[C@@H:3]([C@H:1](C)C=C=[S:2])[O:4][NH2:5] → C/[CH:1]=C/[C][S:2][NH2:5].CN(O)[CH:3]=[O:4] (fragmentation): broken C1–C3, O4–N5; formed S2–N5; activation energy 258 ± 9 kJ/mol, ΔE = 1 ± 3 kJ/mol

C[C@H:1](C=C=S)[C@@H:2](ON)[N:3](C)[OH:4] → C[C@H:1](C=C=S)[N:3](C)[C@@H:2](ON)[OH:4] (rearrangement): broken C1–C2, N3–O4; formed C1–N3, C2–O4; activation energy 281 ± 9 kJ/mol, ΔE = -138 ± 3 kJ/mol

---

C[NH:1][S:2]S[CH3:3] → C[NH2:1].S(=[S:2])=[CH2:3] (loss of methylamine): broken N1–S2, C3–H4; formed N1–H4; activation energy 238 ± 8 kJ/mol, ΔE = 101 ± 2 kJ/mol

---

Cc1ccc([CH2:1][N:2]([Al-]([Cl])([Cl])[Cl])[N+:3]#N)cc1 → Cc1ccc(/[CH:1]=[NH+:2]/[Al-]([Cl])([Cl])[Cl])cc1.N#[N:3] (loss of nitrogen): broken C1–H4, N2–N3; formed N2–H4; activation energy 132 ± 4 kJ/mol, ΔE = -274 ± 5 kJ/mol

Cc1ccc([CH2:1][N:2]([N+]#[N:3])[Al-]([Cl])([Cl])[Cl])[cH:4]c1 → CC1=C[CH:4]([N:3]=[N+]=[N:2][Al-]([Cl])([Cl])[Cl])C(=[CH2:1])C=C1 ([3,3] sigmatropic shift): broken C1–N2; formed N3–C4; activation energy 173 ± 5 kJ/mol, ΔE = 160 ± 4 kJ/mol

---

C=N[C:1](CO)([F:2])[NH:3]C → C=N/[C:1](CO)=[N:3]/C.[FH:2] (loss of hydrogen fluoride): broken C1–F2, N3–H4; formed F2–H4; activation energy 151 ± 2 kJ/mol, ΔE = 59 ± 2 kJ/mol

OC[C:2](F)(N=[CH2:1])[NH:3][CH3:4] → OC/[C:2](F)=N/[CH3:1].[NH:3]=[CH2:4] (fragmentation): broken C2–N3, C4–H5; formed C1–H5; activation energy 167 ± 2 kJ/mol, ΔE = 67 ± 2 kJ/mol

CN[C:2](F)(N=[CH2:1])[CH2:3][OH:4] → CN/[C:2](F)=N/[CH3:1].[CH2:3]=[O:4] (loss of formaldehyde): broken C2–C3, O4–H5; formed C1–H5; activation energy 219 ± 2 kJ/mol, ΔE = 44 ± 2 kJ/mol

OCC(F)(N[CH3:3])[N:2]=[CH2:1] → OCC1(F)N[CH2:3][CH2:1][NH:2]1 (rearrangement): broken C3–H4; formed C1–C3, N2–H4; activation energy 362 ± 2 kJ/mol, ΔE = -76 ± 2 kJ/mol

C=N[C:1](F)(NC)[CH2:2][OH:3] → C=N[CH:1](F)NC.[CH2:2]=[O:3] (loss of formaldehyde): broken C1–C2, O3–H4; formed C1–H4; activation energy 404 ± 2 kJ/mol, ΔE = 93 ± 2 kJ/mol

---

C=C(C)[C@@](C)(C=N)[C@@:1]([SiH3])([CH3:2])[F:3] → C=C(C)C(C)(C=N)[C:1]([SiH3])=[CH2:2].[FH:3] (loss of hydrogen fluoride): broken C1–F3, C2–H4; formed F3–H4; activation energy 219 ± 3 kJ/mol, ΔE = 45 ± 3 kJ/mol

C[C@](F)([SiH3])[C@@](C)(C(=[CH2:1])[CH3:2])[CH:3]=[NH:4] → C[C@](F)([SiH3])[C@@]1(C)C(=[CH2:2])[CH2:1][C@@H:3]1[NH2:4] (rearrangement): broken C2–H5; formed C1–C3, N4–H5; activation energy 230 ± 3 kJ/mol, ΔE = 29 ± 3 kJ/mol

C=C([C@](C)([C@@](C)(F)[SiH3])[CH:2]=[NH:3])[CH3:1] → C=C1[C@](C)([C@@](C)(F)[SiH3])[CH2:2][NH:3][CH2:1]1 (rearrangement): broken C1–H4; formed C1–N3, C2–H4; activation energy 307 ± 9 kJ/mol, ΔE = -31 ± 3 kJ/mol

C=C(C)[C@@:1](C)([C@](C)(F)[SiH3])[CH:2]=[NH:3] → C=C(C)[C@@H:1](C)[C@](C)(F)[SiH3].[CH:2]#[N:3] (loss of hydrogen cyanide): broken C1–C2, N3–H4; formed C1–H4; activation energy 414 ± 4 kJ/mol, ΔE = 35 ± 3 kJ/mol

---

NCNCC(=[CH2:1])[CH:2](N)[CH2:3][SH:4] → NCNC/C([CH3:1])=[CH:2]/N.[CH2:3]=[S:4] (fragmentation): broken C2–C3, S4–H5; formed C1–H5; activation energy 164 ± 3 kJ/mol, ΔE = 99 ± 3 kJ/mol

C=C(C[NH:1][CH2:2][NH2:3])C(N)CS → C=C(C[N:1]=[CH2:2])C(N)CS.[NH3:3] (loss of ammonia): broken N1–H4, C2–N3; formed N3–H4; activation energy 249 ± 3 kJ/mol, ΔE = 53 ± 3 kJ/mol

---

CC(C)[C@](C)(Cl)[C@@:1](ON)([CH3:2])[Cl:3] → CC(C)C(C)(Cl)[C:1](ON)=[CH2:2].[ClH:3] (loss of hydrogen chloride): broken C1–Cl3, C2–H4; formed Cl3–H4; activation energy 138 ± 3 kJ/mol, ΔE = 67 ± 3 kJ/mol

CC(C)[C@:1]([C@@](C)(Cl)ON)([CH3:2])[Cl:3] → CC(C)[C:1](C(C)(Cl)ON)=[CH2:2].[ClH:3] (loss of hydrogen chloride): broken C1–Cl3, C2–H4; formed Cl3–H4; activation energy 223 ± 3 kJ/mol, ΔE = 66 ± 3 kJ/mol

CC(C)[C@](C)(Cl)[C@@:1](C)([Cl:2])[O:3][NH2:4] → CC(C)C(C)(Cl)[C:1](C)=[O:3].[Cl:2][NH2:4] (fragmentation): broken C1–Cl2, O3–N4; formed Cl2–N4; activation energy 274 ± 9 kJ/mol, ΔE = -31 ± 3 kJ/mol